Calculated reaction path (gas phase, electronic energies; ±6 kJ/mol)

CC(CN)C/N=C\F → F.[C-]#[N+]CC(C)CN (loss of hydrogen fluoride)

Start (Å)
C 1.88 -0.31 -0.65
C 0.67 0.30 0.07
C -0.07 -0.74 0.89
N 0.79 -1.31 1.93
C -0.26 0.92 -0.97
N -1.34 1.65 -0.33
C -2.52 1.30 -0.50
F -2.93 0.26 -1.26
H 1.56 -1.12 -1.30
H 2.60 -0.71 0.07
H 2.39 0.43 -1.25
H 1.01 1.08 0.74
H -0.91 -0.26 1.39
H -0.48 -1.50 0.21
H 1.48 -1.93 1.52
H 0.25 -1.87 2.57
H -0.62 0.14 -1.65
H 0.31 1.64 -1.56
H -3.37 1.80 -0.04

Saddle point (Å), 196 kJ/mol above the start
C 1.95 -0.23 -0.74
C 0.64 0.25 -0.13
C -0.16 -0.89 0.50
N 0.60 -1.49 1.59
C -0.16 0.96 -1.22
N -1.36 1.55 -0.69
C -2.29 1.71 -0.02
F -2.89 0.46 1.46
H 1.75 -0.97 -1.53
H 2.56 -0.71 0.02
H 2.52 0.58 -1.18
H 0.86 0.98 0.66
H -1.09 -0.50 0.91
H -0.41 -1.61 -0.29
H 1.18 -2.25 1.27
H -0.03 -1.86 2.28
H -0.48 0.25 -1.99
H 0.41 1.75 -1.69
H -3.16 1.79 0.65

Product (Å), 22 kJ/mol from the start
C 2.05 -0.22 -0.84
C 0.77 0.14 -0.10
C 0.10 -1.08 0.51
N 0.99 -1.72 1.47
C -0.16 0.84 -1.09
N -1.38 1.25 -0.47
C -2.37 1.57 0.06
F -4.77 2.28 1.37
H 1.86 -0.96 -1.62
H 2.78 -0.64 -0.15
H 2.50 0.65 -1.31
H 1.00 0.84 0.70
H -0.80 -0.77 1.04
H -0.21 -1.75 -0.30
H 1.68 -2.29 1.01
H 0.47 -2.33 2.08
H -0.42 0.17 -1.91
H 0.31 1.72 -1.51
H -3.98 2.06 0.93

Bond lengths, start to saddle to product (Å; atoms in order): C7-F8 1.35, 2.03, 2.83; C7-H19 1.08, 1.10, 1.89; F8-H19 2.01, 1.57, 0.94


O=C1C=CSN(S)C1 → O=C1CC=[S+]N([S-])C1 ([1,5] hydrogen shift)

Start (Å)
O -1.20 1.32 -1.54
C -0.58 0.80 -0.64
C -1.23 0.28 0.57
C -0.55 -0.29 1.58
S 1.13 -0.70 1.54
N 1.45 -0.54 -0.12
S 1.14 -1.93 -1.07
C 0.94 0.72 -0.68
H -2.30 0.45 0.65
H -1.04 -0.54 2.52
H -0.21 -1.99 -0.99
H 1.36 1.54 -0.09
H 1.27 0.81 -1.71

Saddle point (Å), 164 kJ/mol above the start
O -0.98 1.87 -1.04
C -0.46 0.90 -0.56
C -1.21 -0.14 0.25
C -0.52 -0.48 1.53
S 1.19 -0.59 1.55
N 1.45 -0.61 -0.16
S 1.44 -2.02 -1.00
C 1.03 0.64 -0.78
H -2.22 0.23 0.44
H -1.05 -0.89 2.37
H -1.30 -1.03 -0.39
H 1.59 1.47 -0.35
H 1.22 0.58 -1.85

Product (Å), 122 kJ/mol from the start
O -1.15 1.52 -1.41
C -0.59 0.73 -0.70
C -1.29 -0.14 0.35
C -0.44 -0.36 1.54
S 1.05 -1.11 1.35
N 1.40 -0.74 -0.24
S 2.05 -1.86 -1.28
C 0.92 0.55 -0.73
H -2.25 0.31 0.60
H -0.64 0.11 2.49
H -1.48 -1.10 -0.16
H 1.33 1.33 -0.08
H 1.29 0.68 -1.74

Bond lengths, start to saddle to product (Å; atoms in order): S7-H11 1.35, 2.97, 3.78; C3-H11 2.94, 1.10, 1.10